[1,3] shift of a group, calculated (gas phase, electronic energies; closed-shell steps only; machine-learned potential)

(reaction energy, barrier; eV)
- C=C[C@@]1(N=O)N[C@@]1(C)O → C=CC1=NOC(C)(O)N1: -2.01 ± 0.03, 0.86 ± 0.03
- NC1CN1C(Br)=C=S → NC1CN=C(Br)C1=S: -1.91 ± 0.02, 1.05 ± 0.09
- N[C@@H]1O[C@@H]1C(Br)=C=O → NC1C=C(Br)C(=O)O1: -2.13 ± 0.02, 1.31 ± 0.02
- C[BH2-]O/C(CC1CCC1)=[S+]\C → BOC(C)(CC1CCC1)SC: -0.84 ± 0.03, 1.63 ± 0.03
- CO/C(Cl)=C(/Br)N(C)S → C/N=C(\Br)C(S)(Cl)OC: -0.74 ± 0.03, 1.80 ± 0.09
- OC1(/C=C(\F)Br)CC1 → OC1=CC(F)(Br)CC1: -1.64 ± 0.02, 2.28 ± 0.09
- CN(O)C(=O)C#N → CO/C(C#N)=N/O: 0.62 ± 0.02, 3.17 ± 0.02